Lowest calculated barriers found (gas phase, electronic energies; reactants and products apart; machine-learned potential, ±0.03 eV)

reactant: B[C@@H](P)[C@H](C)BC#N
product: C[C@@H]1BC=NB[C@H]1P
reaction energy: -0.26 eV
barrier: 1.59 eV

reactant: B[C@@H](P)[C@H](C)BC#N
product: BN=C1B[C@@H](C)[C@@H]1P
reaction energy: +0.47 eV
barrier: 1.92 eV

---

reactant: C[Si@@H]1N[C@H]1SC(=O)Cl
product: C[SiH](C=N)OC(=S)Cl
reaction energy: -0.83 eV
barrier: 0.46 eV

reactant: C[Si@@H]1N[C@H]1SC(=O)Cl
product: C[SiH](Cl)NC=S.[C-]#[O+]
reaction energy: -2.51 eV
barrier: 0.86 eV

reactant: C[Si@@H]1N[C@H]1SC(=O)Cl
product: C[Si@]12N[C@H]1S[C@H](Cl)O2
reaction energy: -1.03 eV
barrier: 1.99 eV

reactant: C[Si@@H]1N[C@H]1SC(=O)Cl
product: C[Si]1=CN1.OC(=S)Cl
reaction energy: +2.40 eV
barrier: 2.15 eV

---

reactant: CC(=O)NCC(=O)OC(=O)CF
product: C/C(O)=N\CC(=O)OC(=O)CF
reaction energy: +0.58 eV
barrier: 2.11 eV

reactant: CC(=O)NCC(=O)OC(=O)CF
product: CC1=NCC(=O)OC(O)(CF)O1
reaction energy: +0.69 eV
barrier: 2.22 eV

reactant: CC(=O)NCC(=O)OC(=O)CF
product: C=C(O)NCC(=O)OC(=O)CF
reaction energy: +1.14 eV
barrier: 3.02 eV

reactant: CC(=O)NCC(=O)OC(=O)CF
product: CC(=O)NCC(=O)O/C(O)=C\F
reaction energy: +0.77 eV
barrier: 3.29 eV

reactant: CC(=O)NCC(=O)OC(=O)CF
product: CC(=O)NCC(=O)OCF.[C-]#[O+]
reaction energy: +0.16 eV
barrier: 3.60 eV

reactant: CC(=O)NCC(=O)OC(=O)CF
product: C.O=C=NCC(=O)OC(=O)CF
reaction energy: +0.91 eV
barrier: 3.79 eV

---

reactant: CC=C(Cl)Cl.ONOC#CBr
product: C=CC(Cl)(Cl)/C(Br)=C/ONO
reaction energy: -2.19 eV
barrier: 1.43 eV